Calculated reactions (gas phase, electronic energies; closed-shell steps only)

Reactions of C=C(F)CC(C)(O)NN

| product | barrier (kcal/mol) | kind |
|---|---|---|
| C=C(C)F.CC(=O)NN | 41 ± 1 |  |
| C=C(F)CC(C)=O.NN | 44 ± 1 |  |
| C=C(C)F.C=C(O)NN | 60 ± 1 |  |
| C[C@@]1(NN)C[C@H](F)CO1 | 88 ± 1 |  |
| C.C=C(F)CC(=O)NN | 88 ± 1 | loss of methane |

Reactions of C=CC(=N)C(N)O

| product | barrier (kcal/mol) | kind |
|---|---|---|
| C=C[C@@]1(N)O[C@@H]1N | 40 ± 1 |  |
| C=CC(=N)C=O.N | 45 ± 1 | loss of ammonia |
| CC=C=N.NC=O | 56 ± 1 |  |
| C=CC(=N)C=N.O | 58 ± 1 | loss of water |
| C=C=C(N)C(N)O | 71 ± 1 | [1,3] hydrogen shift |

Reactions of CC(C)(Br)C(N)O

| product | barrier (kcal/mol) | kind |
|---|---|---|
| Br.C=C(C)C(N)O | 45 ± 1 | loss of hydrogen bromide |
| CC(C)(Br)C=O.N | 46 ± 1 | loss of ammonia |
| CC(C)(O)C(N)Br | 47 ± 1 |  |
| Br.CC(C)=C(N)O | 55 ± 1 | loss of hydrogen bromide |
| CC(C)(Br)C=N.O | 58 ± 1 | loss of water |
| CC(C)Br.N=CO | 90 ± 1 |  |

Reactions of C[C@@H](N)[C@@H]1OC[C@@H](N)NO1

| product | barrier (kcal/mol) | kind |
|---|---|---|
| C[C@@H](N)[C@@H]1OCC=NO1.N | 59 ± 1 | loss of ammonia |
| C=C(N)NO[C@@H](O)[C@@H](C)N | 90 ± 1 |  |
| CO[C@H](ONC=N)[C@@H](C)N | 94 ± 1 |  |

Reactions of C[C@@H](O)[C@]1(C)[C@@H](C)[C@@H]1C=O

| product | barrier (kcal/mol) | kind |
|---|---|---|
| C[C@H]1O[C@@H](O)[C@H]2[C@H](C)[C@]21C | 40 ± 1 |  |
| CC[C@](C)(C=C=O)[C@@H](C)O | 60 ± 1 |  |
| C[C@@H](O)[C@@]1(C)/C(=C/O)[C@@H]1C | 73 ± 1 | [1,3] hydrogen shift |
| C/C=C(\C=O)[C@@H](C)[C@@H](C)O | 76 ± 1 |  |
| CC=O.C[C@@H]1[C@H](C)[C@H]1C=O | 89 ± 1 | loss of acetaldehyde |
| C=O.CC1=C[C@]1(C)[C@@H](C)O | 92 ± 1 | loss of formaldehyde |

Reactions of CC=C=C1CNC(F)=C1C

| product | barrier (kcal/mol) | kind |
|---|---|---|
| C/C=C/C1=C(C)C(F)=NC1 | 74 ± 1 | [1,5] hydrogen shift |
| CC=C=C1CN2[C@@H](F)[C@@]12C | 75 ± 2 |  |
| CC=C=C1CN=C=C1C.F | 93 ± 1 | loss of hydrogen fluoride |

Reactions of C=NC1CCCNO1

| product | barrier (kcal/mol) | kind |
|---|---|---|
| CNC1CCC=NO1 | 53 ± 1 |  |
| C=N[C@@H]1CC[C@H](N)O1 | 78 ± 1 |  |
| C=NC1(O)CCCN1 | 80 ± 2 |  |

Reactions of C[C@@]12OC[C@@H](C(=N)O1)C2=C=O

| product | barrier (kcal/mol) | kind |
|---|---|---|
| CC1=C(C=O)C(C=O)C(=N)O1 | 56 ± 1 |  |
| C=C1OC(=N)C(CO)C1=C=O | 64 ± 1 |  |
| C[C@]1(O)OC[C@@H](C#N)C1=C=O | 68 ± 1 |  |
| C=C1OCC(C=C=O)C(=N)O1 | 70 ± 1 |  |